Ring closure (ring of 6), calculated barrier (gas phase, electronic energies; closed-shell steps only)

barrier in kcal/mol
- C=C([O-])c1ccc(F)cc1 → [O-]C1=C2C=CC(F)(C=C2)C1: 86.6 ± 0.7
- O=CC#CN(CF)N1CSC1 → O=CC1=[C-]N(CF)N2C[S+]1C2: 28.7 ± 0.8
- C#C/C=C\C=O → C1=CC=COC=1: 32.0 ± 0.2
- C=C/C(C)=C\C(=C)S → CC1=CCCC(S)=C1: 27.0 ± 0.6
- O=C/C=C\c1ccco1 → C1=COC2C=COC2=C1: 32.6 ± 0.4